Computed reactions and barriers (gas phase, electronic energies; reactants and products apart; closed-shell steps only; machine-learned potential)

CN(CC1(C)N=CN[CH2:3]1)[CH:2]=[CH2:1] → CN1C[C@]2(C)N=CN[C@@H:3]2[C@@H:2]1[CH3:1] (rearrangement): broken C3–H4; formed C1–H4, C2–C3; barrier 80.0 ± 0.8 kcal/mol   energy change -14.4 ± 0.8 kcal/mol

C=CN(C)C[C:1]1([CH3:2])C[NH:3]C=N1 → C=CN(C)C[C:1]1=NC=[N:3]C1.[CH4:2] (loss of methane): broken C1–C2, N3–H4; formed C2–H4; barrier 80.2 ± 0.8 kcal/mol   energy change +14.8 ± 0.8 kcal/mol

CN(CC1(C)C[NH:3]C=N1)[CH:2]=[CH2:1] → CN1CC2(C)C[N:3](C=N2)[CH2:1][CH2:2]1 (rearrangement): broken N3–H4; formed C1–N3, C2–H4; barrier 92.4 ± 0.8 kcal/mol   energy change -1.8 ± 0.8 kcal/mol

C=CN(C)C[C:1]1(C)N=C[NH:3][CH2:2]1 → C=CN(C)C/[C:1](C)=N/C=[N:3]\[CH3:2] (rearrangement): broken C1–C2, N3–H4; formed C2–H4; barrier 107.3 ± 0.8 kcal/mol   energy change +19.0 ± 0.8 kcal/mol


CC(=C(/Cl)[CH2:2]O)/C(Cl)=[CH:1]/CO → CC(/C(Cl)=[CH:2]/O)=C(\Cl)[CH2:1]CO ([1,5] hydrogen shift): broken C2–H3; formed C1–H3; barrier 61.7 ± 0.8 kcal/mol   energy change -10.2 ± 0.8 kcal/mol

OC/C=C(Cl)/C(=C(\Cl)[CH2:2][OH:3])[CH3:1] → OC/C=C(\Cl)C(C(Cl)=[CH2:2])=[CH2:1].[OH2:3] (loss of water): broken C1–H4, C2–O3; formed O3–H4; barrier 67.9 ± 0.8 kcal/mol   energy change +10.8 ± 0.8 kcal/mol

C[C:1](/C(Cl)=C/CO)=[C:2](/Cl)C[OH:3] → C[C@@H:1](/C(Cl)=C/CO)[C@@:2]1(Cl)C[O:3]1 (rearrangement): broken O3–H4; formed C1–H4, C2–O3; barrier 74.2 ± 0.8 kcal/mol   energy change +9.5 ± 0.8 kcal/mol

CC(/C(Cl)=C/CO)=[C:1](/Cl)[CH2:2][OH:3] → CC(/C(Cl)=C/CO)=[CH:1]/Cl.[CH2:2]=[O:3] (loss of formaldehyde): broken C1–C2, O3–H4; formed C1–H4; barrier 88.9 ± 0.8 kcal/mol   energy change +19.5 ± 0.8 kcal/mol


C/C(N=[O:2])=N/C#[C:1]C → CC1=N[O:2][C:1](C)=C=N1 (ring closure (ring of 6)): formed C1–O2; barrier 19.1 ± 2.1 kcal/mol   energy change -7.8 ± 2.1 kcal/mol


S=[C:1]1N=C=C[O:2]1 → [S+]#[C:1]N=C=C[O-:2] (ring opening): broken C1–O2; barrier 12.2 ± 2.0 kcal/mol   energy change -10.0 ± 2.1 kcal/mol

C1=NC(=[S:1])[O:3][CH:2]=1 → C(/N=C1/[S:1][O:3]1)#[CH:2] ([1,5] shift of a group): broken C2–O3; formed S1–O3; barrier 36.2 ± 2.1 kcal/mol   energy change +7.3 ± 2.1 kcal/mol

C1=[N:2]C(=[S:1])[O:4][CH:3]=1 → C([N:2]1C(=[O:4])[S:1]1)#[CH:3] ([3,3] sigmatropic shift): broken C3–O4; formed S1–N2; barrier 38.7 ± 2.0 kcal/mol   energy change -7.3 ± 2.1 kcal/mol


C[C@:3](N)(C=[NH:4])[C@H:2](CCl)[CH3:1] → C/[C:3](N)=C/[NH2:4].ClC[CH:2]=[CH2:1] (fragmentation): broken C1–H5, C2–C3; formed N4–H5; barrier 55.3 ± 0.6 kcal/mol   energy change +24.8 ± 0.6 kcal/mol

C[C@@H](CCl)[C@@](C)([NH2:1])[CH:2]=[NH:3] → C[C@@H](CCl)[C@@]1(C)[NH:1][C@H:2]1[NH2:3] (rearrangement): broken N1–H4; formed N1–C2, N3–H4; barrier 61.5 ± 0.7 kcal/mol   energy change +14.6 ± 0.6 kcal/mol

C[C@@H](CCl)[C@@](C)([NH2:1])[CH:2]=N → C[C@@H](CCl)[C@@](C)([NH3+:1])[C-:2]=N ([1,3] hydrogen shift): broken C2–H3; formed N1–H3; barrier 64.7 ± 0.6 kcal/mol   energy change +64.3 ± 0.6 kcal/mol

C[C@@H:1](CCl)[C@:2](C)(C=N)[NH2:3] → C[C:2](C=N)=[NH:3].C[CH2:1]CCl (fragmentation): broken C1–C2, N3–H4; formed C1–H4; barrier 100.4 ± 0.6 kcal/mol   energy change +15.0 ± 0.6 kcal/mol


Br[C:1]1=[N:2]OCC1.FC([CH3:3])=[S:4] → FC(=[CH2:3])[S:4][C:1]1(Br)CCO[NH:2]1 (addition): broken C3–H5; formed C1–S4, N2–H5; barrier 28.7 ± 0.7 kcal/mol   energy change +1.2 ± 0.7 kcal/mol

BrC1=[N:1]OC[CH2:2]1.C[C:3](F)=[S:4] → C[C:3](F)([N:1]1OC[CH:2]=C1Br)[SH:4] (addition): broken C2–H5; formed N1–C3, H5–S4; barrier 31.7 ± 0.7 kcal/mol   energy change +1.2 ± 0.7 kcal/mol

BrC1=[N:1]OC[CH2:2]1.C[C:3](F)=[S:4] → C[CH:3](F)[S:4][N:1]1OC[CH:2]=C1Br (addition): broken C2–H5; formed N1–S4, H5–C3; barrier 41.2 ± 0.7 kcal/mol   energy change +8.8 ± 0.7 kcal/mol

Br[C:1]1=[N:2]OCC1.FC([CH3:3])=[S:4] → FC(=[CH2:3])[S:4][N:2]1OCC[CH:1]1Br (addition): broken C3–H5; formed C1–H5, N2–S4; barrier 41.5 ± 0.7 kcal/mol   energy change +8.6 ± 0.7 kcal/mol

BrC1=NOC[CH2:1]1.C[C:2](F)=[S:3] → C[C@@:2](F)([C@@H:1]1CON=C1Br)[SH:3] (addition): broken C1–H4; formed C1–C2, H4–S3; barrier 63.9 ± 0.7 kcal/mol   energy change -16.8 ± 0.7 kcal/mol


FC1(F)[CH2:1][O:2]1.NC1=NC1(Cl)[CH3:3] → NC1=NC1(Cl)[CH2:3][CH2:1]C(F)(F)[OH:2] (two become one): broken C1–O2, C3–H4; formed C1–C3, O2–H4; barrier 57.6 ± 0.8 kcal/mol   energy change -49.5 ± 0.8 kcal/mol


CC(C)[C:1]1(N)O[NH:2]1 → CC(C)[C:1](=[NH2+])O[NH-:2] (ring opening): broken C1–N2; barrier 41.9 ± 0.5 kcal/mol   energy change +18.9 ± 0.5 kcal/mol

CC(C)[C:1]1(N)[NH:2][O:3]1 → CC(C)/[C:1](N)=[N:2]\[OH:3] (rearrangement): broken C1–O3, N2–H4; formed O3–H4; barrier 52.5 ± 0.5 kcal/mol   energy change -16.6 ± 0.5 kcal/mol


C=C/[N:1]=C(/C)[SH:2].F[C:3]1=[CH:4]CC1Cl → C=C[N:1](C(C)=[S:2])[C@@:3]1(F)[C@H](Cl)C[CH2:4]1 (addition): broken S2–H5; formed N1–C3, H5–C4; barrier 30.1 ± 0.9 kcal/mol   energy change -29.9 ± 0.8 kcal/mol

C/C(S)=[N:2]/C=[CH2:1].F[C:3]1=[CH:4]CC1Cl → C/C(S)=[N+:2]1/[CH-][CH2:1][C@H:4]2C[C@@H](Cl)[C@@:3]12F ([3+2] cycloaddition): formed C1–C4, N2–C3; barrier 30.2 ± 2.2 kcal/mol   energy change -7.0 ± 0.8 kcal/mol

C=C/[N:1]=C(/C)[SH:2].F[C:3]1=[CH:4]CC1Cl → C=C[N:1](C(C)=[S:2])[C@@H:4]1C[C@@H](Cl)[C@H:3]1F (addition): broken S2–H5; formed N1–C4, H5–C3; barrier 36.4 ± 0.9 kcal/mol   energy change -26.0 ± 0.8 kcal/mol

C/C(S)=N/[CH:2]=[CH2:1].FC1=[CH:3]C[CH:4]1Cl → C/C(S)=N/[C@H:2]([CH3:1])[C@@H:3]1C[C:4](Cl)=C1F (addition): broken C4–H5; formed C1–H5, C2–C3; barrier 36.9 ± 0.8 kcal/mol   energy change -25.6 ± 0.8 kcal/mol

C=C/[N:1]=[C:2](/C)S.FC1=[CH:3]C[CH:4]1Cl → C=C[NH:1][C@:2](C)(S)[C@@H:3]1C[C:4](Cl)=C1F (addition): broken C4–H5; formed N1–H5, C2–C3; barrier 40.9 ± 0.8 kcal/mol   energy change -14.1 ± 0.8 kcal/mol


CC1=C(C)C(C)[CH2:1]C1=[NH:2] → CC1=C(C)C(C)[CH:1]=C1[NH2:2] ([1,3] hydrogen shift): broken C1–H3; formed N2–H3; barrier 75.2 ± 0.6 kcal/mol   energy change +5.9 ± 0.6 kcal/mol

CC1=C(C)[C:2](=[NH:3])[CH2:1]C1C → C/C(=C(\C)[C:2]#[N:3])C(C)[CH3:1] (rearrangement): broken C1–C2, N3–H4; formed C1–H4; barrier 96.9 ± 0.6 kcal/mol   energy change +6.1 ± 0.6 kcal/mol

CC1=C([CH3:1])C(C)CC1=[NH:2] → CC1=C([NH2:2])CC(C)C1=[CH2:1] ([1,5] hydrogen shift): broken C1–H3; formed N2–H3; barrier 97.2 ± 0.6 kcal/mol   energy change +4.3 ± 0.6 kcal/mol

CC1=[C:1](C)[C:2](=[NH:3])CC1C → C/C(C(C)C[C:2]#[N:3])=[CH:1]\C (rearrangement): broken C1–C2, N3–H4; formed C1–H4; barrier 103.4 ± 0.6 kcal/mol   energy change +9.6 ± 0.6 kcal/mol

CC1=C(C)[C:3](=N)[CH2:2][CH:1]1C → CC(C(C)=[C:3]=N)=[C:1](C)[CH3:2] (rearrangement): broken C1–H4, C2–C3; formed C2–H4; barrier 110.2 ± 0.7 kcal/mol   energy change +33.8 ± 0.6 kcal/mol

CC1=C(C)[CH:1]([CH3:2])[CH2:3]C1=N → C/C(C(=N)[CH3:3])=C(\C)[CH:1]=[CH2:2] (rearrangement): broken C1–C3, C2–H4; formed C3–H4; barrier 114.4 ± 0.7 kcal/mol   energy change +24.1 ± 0.6 kcal/mol


O=[C:1]1[CH2:2][CH:3]=C2[CH2:4][B:5]21 → [O+]#[C:1][B-:5]12C(=[CH2:4])[CH:3]1[CH2:2]2 (rearrangement): broken C1–C2, C4–B5; formed C2–B5, C3–B5; barrier 20.1 ± 0.6 kcal/mol   energy change -34.4 ± 0.5 kcal/mol

O=C1CC=C2[CH2:1][B:2]12 → O=C1CC=C([CH2-:1])[B+:2]1 (ring opening): broken C1–B2; barrier 20.4 ± 2.1 kcal/mol   energy change +10.6 ± 2.1 kcal/mol

O=C1CC=[C:1]2[CH2:2][B:3]12 → O=C1CC=[C:1]=[CH:2][BH:3]1 (rearrangement): broken C1–B3, C2–H4; formed B3–H4; barrier 29.3 ± 0.5 kcal/mol   energy change -21.0 ± 0.5 kcal/mol

O=C1CC=[C:1]2[CH2:2][B:3]12 → O=C1CC=[CH:1][CH:2]=[B:3]1 (rearrangement): broken C1–B3, C2–H4; formed C1–H4; barrier 49.8 ± 0.5 kcal/mol   energy change -31.9 ± 0.5 kcal/mol


C[N:2](C=[CH2:1])[O:3]/C=[C:4](/O)CO → C/[N:2]=C\[CH2:1][C:4](O)(C=[O:3])CO ([3,3] sigmatropic shift): broken N2–O3; formed C1–C4; barrier 16.8 ± 0.7 kcal/mol   energy change -51.0 ± 0.7 kcal/mol